Loss of carbon dioxide, calculated (gas phase, electronic energies; products apart, ions in contact; closed-shell steps only)

(barrier, reaction energy; kcal/mol)
O=C([O-])/C=C(\C(=O)C[N+](=O)[O-])C(F)(F)F>>C=C(C(=O)C=[N+]([O-])[O-])C(F)(F)F.O=C=O  38.9 ± 1.1  -2.6 ± 1.1
O=CC1CC(=O)OC1=O>>O=C1CC=CO1.O=C=O  40.0 ± 0.4  -4.3 ± 0.4
O=C1CC([N+](=O)[O-])C(=O)O1>>O=C1CC=[N+]([O-])O1.O=C=O  40.2 ± 0.7  -2.6 ± 0.7
CS(=O)(=O)C1CC(=O)OC1=O>>CS1(=O)=CCC(=O)O1.O=C=O  53.4 ± 0.8  40.5 ± 0.8
C=C(C)C1CC(=O)OC1=O>>CC1=CCC(=O)C1.O=C=O  65.7 ± 0.4  -6.1 ± 0.4
O=C1CC(c2ccco2)C(=O)O1>>C=C(C=O)c1ccco1.O=C=O  71.7 ± 0.5  12.0 ± 0.5
C#CC1CC(=O)OC1=O>>O=C1C=C=CC1.O=C=O  78.1 ± 0.4  36.4 ± 0.4
O=C1CC(c2ccc(Cl)cc2)C(=O)O1>>C=C(C=O)c1ccc(Cl)cc1.O=C=O  79.3 ± 2.2  13.8 ± 1.0